Calculated reactions, lowest barriers found (gas phase, electronic energies; reactants and products apart; closed-shell steps only)

reaction, barrier, reaction energy (kcal/mol)
BOC1=CCOCO1 -> BOC(=O)C=C.C=O | 29.7 ± 0.6 | 6.1 ± 0.6
BOC1=CCOCO1 -> BOCOCC=C=O | 35.8 ± 0.6 | 8.9 ± 0.6
CC#CCC(N)=S -> CC#CCC(=N)S | 39.4 ± 0.5 | 11.6 ± 0.5
CC#CCC(N)=S -> CC#C/C=C(\N)S | 53.4 ± 0.5 | 11.0 ± 0.5
CC#CCC(N)=S -> C=C=CC.N=C=S | 57.6 ± 0.5 | 20.4 ± 0.5
CC#CCC(N)=S -> Cc1ccc(N)s1 | 72.2 ± 0.5 | -28.2 ± 0.5
CC#CCC(N)=S -> CC#CC.N=C=S | 92.0 ± 0.5 | 16.3 ± 0.5
CCC[Si](C)(C)Cl -> C=[Si](C)CCC.Cl | 79.1 ± 0.5 | 80.8 ± 0.5
CCC[Si](C)(C)Cl -> CCC=[Si](C)C.Cl | 79.8 ± 0.5 | 79.8 ± 0.5
CCC[Si](C)(C)Cl -> CCC(Cl)[SiH](C)C | 90.5 ± 0.5 | 41.0 ± 0.5
CCC[Si](C)(C)Cl -> C=[Si](C)Cl.CCC | 93.1 ± 0.5 | 56.6 ± 0.5
CCC[Si](C)(C)Cl -> C.CC/C=[Si](\C)Cl | 95.2 ± 0.5 | 55.6 ± 0.5
CCC[Si](C)(C)Cl -> C.C[Si]1(Cl)CCC1 | 96.1 ± 0.5 | 25.3 ± 0.5
CC(Cl)N(N)O.OC/C=C/Br -> C[C@H](Cl)N(N)O[C@@H](CO)CBr | 52.6 ± 0.8 | -18.7 ± 0.8
CC(Cl)N(N)O.OC/C=C/Br -> C[C@H](Cl)[C@@H](Br)[C@H](CO)N(N)O | 73.6 ± 0.8 | -24.3 ± 0.8
CC(Cl)N(N)O.OC/C=C/Br -> C[C@](Cl)([C@H](Br)CCO)N(N)O | 88.3 ± 0.8 | -23.4 ± 0.8
CC(=O)C1=C=C(C)OCC1 -> C=C.CC(=O)C#CC(C)=O | 37.1 ± 0.4 | 12.1 ± 0.4
CC(=O)C1=C=C(C)OCC1 -> C=C(C#CC)C(C)=O.C=O | 39.8 ± 0.5 | 11.8 ± 0.4
CC(=O)C1=C=C(C)OCC1 -> CC1=C2/C(=C(\C)O)C2CO1 | 49.2 ± 0.5 | 27.4 ± 0.4
CC(=O)C1=C=C(C)OCC1 -> CC#CC(CC=O)C(C)=O | 53.3 ± 0.4 | -16.6 ± 0.4
CCC(S)C#CN -> CCC=C=C(N)S | 54.4 ± 0.5 | -4.5 ± 0.5
CCC(S)C#CN -> CC/C=C(/S)[C]N | 55.0 ± 0.5 | 8.4 ± 0.5
CCC(S)C#CN -> CCC=C=C=N.S | 57.7 ± 0.5 | 19.9 ± 0.5
CCC(S)C#CN -> C=C.NC=C=CS | 58.2 ± 0.5 | 23.4 ± 0.5
CCC(S)C#CN -> CCC1S/C1=C/N | 60.1 ± 2.1 | -12.8 ± 0.5
CCC(S)C#CN -> CCC(S)C=C=N | 73.7 ± 0.5 | -12.3 ± 0.5
CCC(S)C#CN -> CC.NC#CC=S | 79.9 ± 0.5 | 16.7 ± 0.5
C=C(N)C(F)C#CCC=O -> C=C(N)C(F)C#C/C=C/O | 64.4 ± 0.7 | 3.9 ± 0.7
C=C(N)C(F)C#CCC=O -> C=C=N.O=CCC=C=CF | 67.2 ± 0.7 | 33.2 ± 0.7
C=C(N)C(F)C#CCC=O -> C#CN.O=CCC=C=CF | 76.8 ± 0.7 | 47.4 ± 0.7
C=C(N)C(F)C#CCC=O -> C=C1NC(CC=O)=CC1F | 87.1 ± 0.7 | -30.1 ± 0.7
SC/N=C1\NCS1 -> C=NC1=NCS1.S | 34.5 ± 0.5 | 24.0 ± 0.5
SC/N=C1\NCS1 -> [S-]C/[NH+]=C1\NCS1 | 36.5 ± 0.5 | 15.7 ± 0.5
SC/N=C1\NCS1 -> C=[NH+]/C([S-])=N\CS | 37.0 ± 0.5 | 26.7 ± 0.5
N=C/C(O)=C\S.SSC1=NNC1 -> N=C[C@](O)(C=S)[C@@]1(SS)CNN1 | 14.8 ± 0.8 | -8.9 ± 0.8
N=C/C(O)=C\S.SSC1=NNC1 -> N=CC(=O)[C@H](S)[C@@]1(SS)CNN1 | 23.2 ± 0.8 | -21.7 ± 0.9
N=C/C(O)=C\S.SSC1=NNC1 -> N=C[C@](O)(C=S)N1NC[C@@H]1SS | 32.7 ± 0.8 | -8.7 ± 0.9
C=C1C=C=CCO1 -> C#CC=C.C=C=O | 32.2 ± 0.3 | 0.2 ± 0.3
C=C1C=C=CCO1 -> C#CC=C=C.C=O | 46.6 ± 0.3 | 21.2 ± 0.3
C=C1C=C=CCO1 -> C=C1C=C2CC2O1 | 52.5 ± 0.3 | 7.8 ± 0.3
C=C1C=C=CCO1 -> CC1=CC#CCO1 | 92.0 ± 0.3 | 12.8 ± 0.3
C/C=C(C=O)/N=C/C=N -> C=CC(=C\O)/N=C/C=N | 30.2 ± 0.6 | 5.4 ± 0.6
C/C=C(C=O)/N=C/C=N -> C[C@H]1C(C=O)=N[C@@H]1C=N | 40.3 ± 0.6 | 6.9 ± 0.6
C/C=C(C=O)/N=C/C=N -> CC/C(C=O)=N\C=C=N | 75.4 ± 0.7 | 6.2 ± 0.6
C#C/C(=C\C)C(C=C)C=C -> C#CC#CC.C=C/C=C\C | 65.3 ± 0.4 | 27.8 ± 0.4
C#C/C(=C\C)C(C=C)C=C -> C#C.C#CC(=C\C)/C=C/C | 68.2 ± 0.4 | 31.4 ± 0.4
C#C/C(=C\C)C(C=C)C=C -> C=C[C@H]1C2=C=C[C@@H]1C[C@@H]2C | 70.6 ± 2.0 | 40.6 ± 0.4